Easiest reactions found, calculated (electronic energies, gas phase; products apart; closed-shell steps only)

reaction, barrier, reaction energy (kJ/mol)
OCN=C=NO >> C=O.N#CNO  134 ± 2  45 ± 2
OCN=C=NO >> C=N/C(O)=N/O  223 ± 2  -79 ± 2
OCN=C=NO >> C=O.N=C=NO  236 ± 2  69 ± 2
OCN=C=NO >> O/C=N/[C]NO  236 ± 2  32 ± 2
OCN=C=NO >> O/C=N/C=N/O  242 ± 2  -94 ± 2
CCC(=O)C1(C)OCO1 >> C=O.CCC(=O)C(C)=O  150 ± 2  -7 ± 2
CCC(=O)C1(C)OCO1 >> C=C.CC1(C=O)OCO1  340 ± 2  139 ± 2
CCCC(C)(Cl)OCC >> CCCC(C)=O.CCCl  277 ± 3  21 ± 3
CCCC(C)(Cl)OCC >> CC/C=C(\C)Cl.CCO  321 ± 3  92 ± 3
CCCC(C)(Cl)OCC >> CC/C=C(/C)Cl.CCO  322 ± 3  86 ± 3
CNN1CCC(=S)C1 >> C=C(S)CC/N=N/C  115 ± 3  11 ± 2
CNN1CCC(=S)C1 >> CNN1CC=C(S)C1  268 ± 2  12 ± 2
CNN1CCC(=S)C1 >> CN.S=C1CC=NC1  289 ± 2  -39 ± 2
C#CC[C@@H]1CC[C@@H](B(O)O)C1=O >> C=C=COC1=CCCC1B(O)O  235 ± 4  117 ± 4
C#CC[C@@H]1CC[C@@H](B(O)O)C1=O >> C#CCC1CCC(B(O)O)=C1O  298 ± 4  26 ± 4
C#CC[C@@H]1CC[C@@H](B(O)O)C1=O >> OB(O)[C@@H]1CC[C@H]2C=C=CO[C@@H]21  340 ± 4  157 ± 4
C#CC[C@@H]1CC[C@@H](B(O)O)C1=O >> C#CCCCCC(=C=O)B(O)O  347 ± 4  78 ± 4
C#CC[C@@H]1CC[C@@H](B(O)O)C1=O >> C#CCC(C)C(=O)C(=C)B(O)O  426 ± 4  64 ± 4
C#CC(C)(C)C1CC1 >> C=CCC=C=C(C)C  259 ± 2  -31 ± 1
C#CC(C)(C)C1CC1 >> C1=CC1.C=C=C(C)C  301 ± 1  210 ± 1
C#CC(C)(C)C1CC1 >> C#CC(C)(C)C(=C)C  305 ± 8  -26 ± 1
C#CC(C)(C)C1CC1 >> C#CC(C)(C)CC=C  305 ± 8  -20 ± 1
C#CC(C)(C)C1CC1 >> C=C1CC1(C)C1CC1  431 ± 1  18 ± 1